[1,2] hydrogen shift, calculated (gas phase, no zero-point energy; closed-shell steps only)

(reaction energy; kcal/mol)
O=C1CCN=C1Cl | [O-]C1=C(Cl)[NH+]=CC1 | +26.6 ± 0.5
N=CC(F)(/C=N/O)C(=O)O | N=CC(F)(/C=[NH+]/[O-])C(=O)O | +11.4 ± 0.7
O=C=C=C1SCC=C1O | [O-]C#CC1=C(O)CC=[S+]1 | +41.3 ± 2.1
CC1(C)OCN=C1Br | CC1(C)OC=[NH+][C-]1Br | +42.3 ± 0.6
B/C(CC)=N/O | B/C(CC)=[NH+]/[O-] | -0.2 ± 0.4
CCCC1=CNC1 | CCCC1C=[NH+][CH-]1 | +33.8 ± 0.5
COC1BN1C | COC1=[N+](C)[BH2-]1 | +8.5 ± 0.4
Nc1ccoc1C=O | Nc1c[c-][oH+]c1C=O | +80.1 ± 0.6
CCC(C)(C#N)SS | CCC(C)(C#N)[SH]=S | +23.1 ± 0.6
O=C=C=C1SCC=C1O | [O-]C#Cc1[sH+]ccc1O | +50.2 ± 0.6
O=C=NC1=CCN[C]1 | O=C=NC1=CCN=C1 | -31.1 ± 0.6
COCN=[N+]=CCO | CO/C=[NH+]/N=C\CO | -36.0 ± 0.6